Isomers, calculated energies in kcal/mol (electronic energies, gas phase; best shapes found; ±0.6 kcal/mol)

isomer,energy
C[C@H]1COS[C@H](C#N)C1,0.0
C[C@H]1COS[C@@H](C#N)C1,0.3
N=C1CC(CO)CC1=S,1.6
CC(CO)CC(=S)C#N,2.6

isomer,energy
CO[C@H]1C[C@@H](C#[N+][O-])S1,0.0
CO[C@H]1C[C@H](C#[N+][O-])S1,0.2
COC(S)CC#CN=O,31.4